Computed activation energies (gas phase, electronic energies; closed-shell steps only; from a machine-learned potential)

O=[N+]([NH:1]CCCF)[O-:2]>>[O-]/[N+](=[N:1]\CCCF)[OH:2]
broken N1–H3; formed O2–H3
activation energy 38.4 ± 0.6 kcal/mol

O=[N+:3]([NH:2][CH2:1]CCF)[O-:4]>>FCC[CH:1]=[NH:2].O=[N:3][OH:4]
broken C1–H5, N2–N3; formed O4–H5
activation energy 53.6 ± 0.6 kcal/mol

O=[N+]([NH:3][CH2:1][CH2:2]CF)[O-:4]>>FC[CH:2]=[CH2:1].[O-][N+](=[NH:3])[OH:4]
broken C1–N3, C2–H5; formed O4–H5
activation energy 58.8 ± 0.6 kcal/mol

O=[N+]([NH:2][CH2:1]CCF)[O-:3]>>[O-][N+](=[NH:2])[O:3][CH2:1]CCF
broken C1–N2; formed C1–O3
activation energy 73.2 ± 0.6 kcal/mol


COCCCC[CH:1]1[CH2:2][CH2:3]1>>COCCCC[CH2:1][CH:2]=[CH2:3]
broken C1–C3, C2–H4; formed C1–H4
activation energy 71.8 ± 2.0 kcal/mol

COC[CH2:1]CC[CH:2]1C[CH2:3]1>>COC[C@H:1]1CC[C@@H:2]1C[CH3:3]
broken C1–H4, C2–C3; formed C1–C2, C3–H4
activation energy 83.9 ± 2.0 kcal/mol